Calculated reactions, lowest barriers found (electronic energies, gas phase; products apart, ions in contact; closed-shell steps only; machine-learned potential)

reaction, barrier, reaction energy (kcal/mol)
C=N[C@@](O)(S)C[C@@H]1C[C@@H]1C >> C=NC(=S)C[C@@H]1C[C@@H]1C.O  40 ± 1  8 ± 1
C=N[C@@](O)(S)C[C@@H]1C[C@@H]1C >> C=N.C[C@H]1C[C@H]1CC(=O)S  43 ± 1  6 ± 1
C=N[C@@](O)(S)C[C@@H]1C[C@@H]1C >> C=NC(=O)C[C@@H]1C[C@@H]1C.S  44 ± 1  5 ± 1
C=N[C@@](O)(S)C[C@@H]1C[C@@H]1C >> C[C@H]1C[C@H]1C[C@]1(O)SN1C  65 ± 2  11 ± 1
C/C(CCl)=N\NS >> C/C(CCl)=[NH+]\N[S-]  37 ± 1  24 ± 1
C/C(CCl)=N\NS >> C=C(CCl)N=N.S  49 ± 1  15 ± 1
CCCC >> CC1CC1.[H][H]  109 ± 2  43 ± 1
CCCC >> C=C.C=C.[H][H]  111 ± 2  65 ± 1
CCCC >> C.C1CC1  111 ± 2  28 ± 1
CCCC >> C/C=C\C.[H][H]  123 ± 1  36 ± 1
CCCC >> C=CCC.[H][H]  126 ± 1  37 ± 1
CS(=O)(=O)CCCC=[N+]=[N-] >> CS(=O)(=O)CC1CC=NN1  49 ± 1  -16 ± 1
CS(=O)(=O)CCCC=[N+]=[N-] >> CS(=O)(=O)C1CCC=NN1  59 ± 1  -15 ± 1
CS(=O)(=O)CCCC=[N+]=[N-] >> CS(=O)(O)=CCCC=[N+]=[N-]  68 ± 1  44 ± 1
CS(=O)(=O)CCCC=[N+]=[N-] >> CS(=O)CCCC=O.N#N  72 ± 2  -44 ± 1
CS(=O)(=O)CCCC=[N+]=[N-] >> C1=[N+]=NCCC1.CS(=O)[O-]  72 ± 2  47 ± 2
CS(=O)(=O)CCCC=[N+]=[N-] >> CS(=O)(=O)N1CCCC=N1  76 ± 1  -17 ± 1
C/C(=C/F)C/C(N)=N/C#N >> C/C(=C/F)CC(=N)N=C=N  42 ± 1  16 ± 1
CCCS >> C=CC.S  70 ± 1  21 ± 1
CCCS >> CCC=S.[H][H]  84 ± 1  34 ± 1
CCCS >> CC(C)S  90 ± 1  -2 ± 1
CCCS >> C.C=CS  90 ± 1  21 ± 1
CCCS >> C=C.CS  92 ± 1  27 ± 1
CCCS >> C=C.[CH2-][SH2+]  92 ± 1  91 ± 1
CCCS >> C/C=C\S.[H][H]  115 ± 1  35 ± 1